[1,3] hydrogen shift, calculated (gas phase, no zero-point energy; closed-shell steps only; machine-learned potential)

(barrier, reaction energy; kcal/mol)
CCC(C)(CO)C(=N)S | CCC(C)(CO)C(N)=S | 29.1 ± 0.6 | -11.2 ± 0.6
CSC1=C(C(=O)S)C1F | CSC1=C(C(O)=S)C1F | 32.6 ± 0.6 | 1.3 ± 0.6
C=C(C)OC(Cl)C(=N)O | C=C(C)OC(Cl)C(N)=O | 40.0 ± 0.6 | -10.6 ± 0.6
OC1=C2CN2C=C1F | O=C1C(F)=CN2CC12 | 45.0 ± 0.6 | -31.9 ± 0.6
C=C(C)C(=O)NC | C=C(C)/C(O)=N\C | 46.0 ± 0.5 | 14.7 ± 0.5
C=C(S)NOC(C)CC | CCC(C)O/N=C(/C)S | 52.4 ± 0.7 | -18.0 ± 0.6
CC1=NCSC(C)/C1=C/O | CC1=NCS[C@@H](C)[C@@H]1C=O | 60.3 ± 0.7 | -6.2 ± 0.7
NCC(Cl)c1ccco1 | [NH3+]C[C-](Cl)c1ccco1 | 63.4 ± 0.6 | 57.9 ± 0.6
FC(=S)C(Br)CC#CBr | F/C(S)=C(\Br)CC#CBr | 64.1 ± 0.6 | 10.0 ± 0.6
CC(C)[C@@H](C=O)[C@H](C)C=S | C/C(=C\S)C(C=O)C(C)C | 64.4 ± 0.7 | -2.3 ± 0.7
C=C(O)C(CN)C(=O)CN | CC(=O)C(CN)C(=O)CN | 64.9 ± 0.7 | -5.4 ± 0.7
CC(C)(C)C(Cl)C[N+](=O)[O-] | CC(C)(C)C(Cl)/C=[N+](\[O-])O | 65.2 ± 0.7 | 11.2 ± 0.7
NC(=O)CC(Cl)C1CC1 | N/C(O)=C\C(Cl)C1CC1 | 66.8 ± 0.6 | 21.6 ± 0.6
C=N/N=C(\C)CC | C=NN/C(C)=C\C | 68.5 ± 0.5 | 6.9 ± 0.5
N=C1OCCNC1CCCl | NC1=C(CCCl)NCCO1 | 68.6 ± 0.7 | 4.5 ± 0.7
C#CC(Cl)CCC(C)=O | C#CC(Cl)CCC(=C)O | 70.2 ± 0.6 | 12.7 ± 0.6
CC(=O)C(Cl)CS | C=C(O)C(Cl)CS | 71.9 ± 0.5 | 12.6 ± 0.5
CC(=O)OCC(Cl)[Si](C)(C)C | C=C(O)OCC(Cl)[Si](C)(C)C | 74.4 ± 0.8 | 26.7 ± 0.8
C#CC(Cl)CC(=O)O | C#CC(Cl)C=C(O)O | 75.1 ± 0.6 | 24.0 ± 0.6
C=C(C)CC(Cl)C(=O)O | C=C(C)CC(Cl)=C(O)O | 75.3 ± 0.6 | 21.1 ± 0.6
C=CC(CCl)C(C)=C=NC | C=CC(CCl)/C(C)=C\N=C | 76.0 ± 0.7 | -7.9 ± 0.7
C=C=C(C)C(=O)C(C)C | C=CC(=C)C(=O)C(C)C | 76.6 ± 0.4 | -7.0 ± 0.4
C=C(C)C(C)Cl | CC(C)=C(C)Cl | 79.9 ± 0.4 | -1.2 ± 0.4